Easiest reactions found, calculated (gas phase, no zero-point energy; closed-shell steps only; ±1.9 kJ/mol)

{"reactant": "C=C1CCC[C@H](C)[C@]1(C)CC", "reactions_kj_mol": [{"product": "C=CCCC/C(C)=C(\\C)CC", "barrier": 273, "reaction_energy": 87}]}